Loss of acetic acid, calculated (gas phase, no zero-point energy; products apart, ions in contact; closed-shell steps only; ±0.6 kcal/mol)

barrier, reaction energy in kcal/mol
- CC(=O)OC(C)(C)NO → CC(=O)O.CC(C)=NO: 20.6, 4.0
- CC(=O)OC(C)(C)NO → C=C(C)NO.CC(=O)O: 37.0, 19.2
- COCC[OH+]C(C)=O → C/C=[O+]/C.CC(=O)O: 40.2, -8.7
- C=CC(OC(C)=O)[Se]C → C=C=C[Se]C.CC(=O)O: 55.4, 25.3
- CC(=O)C1CN1O → C1=NC1.CC(=O)O: 57.4, -18.6